Calculated relative energies of isomers, kcal/mol (electronic energies, gas phase; best shapes found; from a machine-learned potential, ±0.7 kcal/mol)

O=C1O/C(=C\CO)C(Cl)=C1O < Oc1oc(C2CO2)c(Cl)c1O < O=C/C(O)=C(/Cl)C(=O)C1CO1 < O=C=C(O)/C(Cl)=C(\O)C1CO1
0.0, 37.8, 39.9, 56.5

---

O=C(F)CC/C=C/F ≈ C=CC(F)CC(=O)F < O=C(F)C[C@H]1C[C@@H]1F < C=C(F)O[C@H]1C[C@@H]1F
0.0, 0.0, 8.6, 42.3